Isomers, calculated energies in eV (electronic energies, gas phase; best shapes found)

isomer,energy
C[C@@H]1C[C@@H](N)N=C[C@H]1O,0.00
C[C@H]1C=CN(O)[C@H](N)C1,1.30 ± 0.03
CC(CC=N)C/C=N/O,1.60 ± 0.03

isomer,energy
CC/C=C1/CCC(C)=C(O)N1,0.00
CC/C=C(\N)CCC(C)=C=O,0.69 ± 0.03
CC[C@H]1C2=[NH+][C-](O)[C@]1(C)CC2,2.37 ± 0.03

isomer,energy
N=CC(N)(O)N=O,0.00
N=CC([NH3+])([O-])N=O,0.82 ± 0.02
[NH+]#CC(N)(O)N[O-],1.81 ± 0.09

isomer,energy
C=C(F)C(=O)C1C=NOC1,0.00
C=C(F)C(=O)/C(C)=C/N=O,0.95 ± 0.09
C=C(F)C(=O)C(=C)CN=O,1.13 ± 0.03
C=C(F)C(=O)C1[C]NOC1,1.47 ± 0.03
O=[N+]=CC1CCC(F)=C1[O-],1.50 ± 0.09
C=C(F)C(=O)[C@H]1[C@H]2NO[C@H]21,1.95 ± 0.03

isomer,energy
O=CCCO,0.00
O/C=C\CO,0.32 ± 0.01
OCC1CO1,0.99 ± 0.01

isomer,energy
CCC(=N)C(F)S,0.00
CC[C@]1(N)S[C@@H]1F,0.03 ± 0.02
N/C(=C/S)CCF,0.04 ± 0.02
CC/C(N)=C(/F)S,0.05 ± 0.02
N[C@]1(S)CC[C@@H]1F,0.26 ± 0.02
C=C[C@H](N)[C@H](F)S,0.40 ± 0.02
NC1(C(F)S)CC1,0.48 ± 0.02
[NH3+][C@]1([C@H](F)S)[CH-]C1,3.47 ± 0.02

isomer,energy
C=C1C(=C=S)CN1O,0.00
C=C(C#[S+])C(=C)[N-]O,0.99 ± 0.09
ON1CC2=C1CC2=S,1.60 ± 0.02
C=C=C(C#[S+])C[N-]O,2.16 ± 0.09

isomer,energy
C=CC(O)C(F)(F)F,0.00
OC/C=C/C(F)(F)F,0.03 ± 0.02
O[C@H]1C[C@@H]1C(F)(F)F,0.20 ± 0.02
FC(F)(F)CC1CO1,0.39 ± 0.02

isomer,energy
C=CCC1C=COC1,0.00
C[C@@]12C[C@H]3CO[C@@H]1[C@H]32,0.54 ± 0.01
C[C@H]1C[C@H]2COC=C21,0.63 ± 0.01
CC1CC2=C1[CH-][OH+]C2,4.00 ± 0.01

isomer,energy
CC(F)CS/C=C\N,0.00
CCC(F)S/C=C\N,0.02 ± 0.02
CCC(F)SCC=N,0.13 ± 0.02